[1,3] hydrogen shift: 25 computed examples (electronic energies, gas phase; closed-shell steps only)

(reaction energy; kJ/mol)
C/N=C(N)/N=C/S>>C/N=C([NH-])/[NH+]=C/S  +139 ± 2
CC(=O)[C@@H]1CC[C@H](C(C)=O)C1=O>>C=C(O)[C@H]1CC[C@@H](C(C)=O)C1=O  +45 ± 2
O=C1CCC[C@H]1[C@@H]1CO1>>OC1=C(C2CO2)CCC1  +43 ± 2
CS(=O)C1CCCC1=O>>C[S+](O)C1=C([O-])CCC1  +69 ± 3
C/N=C(N)/N=C/S>>C/N=C(\N)NC=S  -34 ± 2
O=C1CCCC1c1ccco1>>OC1=CCCC1c1ccco1  +42 ± 2
O=C1CCCC1C(F)F>>OC1=C(C(F)F)CCC1  +39 ± 3
O=C1CCCC1C1CCC1>>OC1=CCCC1C1CCC1  +48 ± 2
C[C@H]1CC[C@@H](F)C1=O>>CC1=C(O)C(F)CC1  +16 ± 2
C[C@H]1C[C@]1(C)/C=C/CN>>C[C@H]1C[C@]1(C)/C=[C-]/C[NH3+]  +293 ± 3
NCC(F)CCF>>[NH3+]C[C-](F)CCF  +291 ± 2
COC(=O)C1CCCC1=O>>COC(=O)C1=C(O)CCC1  -6 ± 2
NN1COC1=C=CN1CN1>>NN1COC1=C=[C-]N1C[NH2+]1  +258 ± 3
NC(=O)C[C@H]1C=CO[C@H](S)C1>>N=C(O)C[C@H]1C=CO[C@H](S)C1  +47 ± 3
N#CC1CCCC1=O>>N#CC1=C(O)CCC1  +11 ± 2
C=CCC1CCCC1=O>>C=CCC1=C(O)CCC1  +41 ± 2
CC(F)C=C=CO>>CC(F)/C=C\C=O  -96 ± 2
CC(=O)[C@H]1CC[C@H](P(C)C)C1=O>>C=C(O)[C@H]1CC[C@H](P(C)C)C1=O  +47 ± 4
CC(=O)N[C@H]1CC[C@@H](C(N)=O)C1=O>>CC(=O)NC1CC/C(=C(/[NH3+])[O-])C1=O  +83 ± 4
CC(=O)C[C@H]1CC[C@H](C(F)F)C1=O>>CC(=O)CC1=C(O)C(C(F)F)CC1  +28 ± 4
CC(C)(C)C1CCCC1=O>>CC(C)(C)C1=C(O)CCC1  +48 ± 2
CC(=O)C1CCCC1=O>>C=C(O)C1CCCC1=O  +45 ± 2
C=CC=S>>C=C=CS  +71 ± 1
CSSC(O)(F)C(=S)PN>>CSSC(O)(F)/C(S)=P\N  -17 ± 3
CC[C@H]1CC[C@H](P(C)C)C1=O>>CCC1CCC(P(C)C)=C1O  +30 ± 3